Computed reactions, easiest found (electronic energies, gas phase; closed-shell steps only; from a machine-learned potential)

# CCCN(C)C(=O)Cc1cccs1
1. CCCN(C)C(C=O)c1cccs1; activation energy 89.6 ± 2.2 kcal/mol   ΔE = 22.1 ± 0.9 kcal/mol